Calculated reactions (electronic energies, gas phase; relative to separate molecules; ±3 kJ/mol)

Start: C=CCCSS.C=CP1CC1C
→ C=CCCSSCCP1CC1C: activation energy 209 kJ/mol

---

Start: CC1=C(C=S)CC1
→ C=C1CC/C1=C/S: activation energy 118 kJ/mol
→ C=C(C)C(=C)C=S: activation energy 148 kJ/mol
→ CC12CCC1=CS2: activation energy 171 kJ/mol
→ CC1=CC/C1=C\S: activation energy 251 kJ/mol

---

Start: CO[Si](F)(CO)C(C)=O
→ CO[Si@]1(F)CO[C@]1(C)O: activation energy 202 kJ/mol
→ CO[Si](C)(F)CO.[C-]#[O+]: activation energy 215 kJ/mol
→ C=C(O)[Si](F)(CO)OC: activation energy 284 kJ/mol
→ CC=O.CO[Si]1(F)CO1: activation energy 294 kJ/mol
→ CO[SiH](F)COC(C)=O: activation energy 335 kJ/mol

---

Start: C#CCC(Br)C=C=O
→ O=C1C=CCC(Br)=C1: activation energy 176 kJ/mol
→ C=C=C.O=C=C=CBr: activation energy 263 kJ/mol